Calculated reaction path (electronic energies, gas phase; ±1.7 kJ/mol)

CCC(C)(C)C#CC=C=O → C#C[C@H]1[C@@H](C)C1(C)C.[C-]#[O+] (loss of carbon monoxide)

22
reactant, positions in Å
C -0.918 -1.788 1.037
C 0.500 -1.359 0.692
C 0.618 -0.385 -0.496
C 0.036 -1.001 -1.772
C 2.099 -0.066 -0.721
C -0.102 0.856 -0.176
C -0.684 1.879 0.100
C -1.364 3.091 0.400
C -1.860 3.316 1.606
O -2.297 3.522 2.658
H -1.369 -2.369 0.234
H -1.551 -0.919 1.221
H -0.923 -2.406 1.933
H 0.958 -0.883 1.561
H 1.107 -2.238 0.456
H 0.173 -0.323 -2.613
H -1.029 -1.199 -1.669
H 0.547 -1.938 -1.997
H 2.540 0.369 0.176
H 2.222 0.641 -1.541
H 2.641 -0.980 -0.967
H -1.504 3.871 -0.334

22
transition state, 332 kJ/mol above the reactant
C -1.001 -1.390 1.019
C 0.357 -0.844 0.720
C 0.725 -0.287 -0.656
C -0.105 -0.768 -1.829
C 2.215 -0.407 -0.925
C 0.307 0.999 -0.059
C -0.624 1.921 -0.270
C -1.528 2.606 0.590
C -1.551 2.019 1.787
O -1.408 1.380 2.745
H -1.110 -2.384 0.573
H -1.789 -0.760 0.609
H -1.160 -1.480 2.090
H 0.571 0.741 1.093
H 1.187 -1.190 1.329
H 0.104 -0.150 -2.703
H -1.171 -0.695 -1.622
H 0.139 -1.801 -2.076
H 2.791 -0.040 -0.075
H 2.493 0.178 -1.800
H 2.484 -1.451 -1.100
H -2.079 3.499 0.352

22
product, +28 kJ/mol relative to the reactant
C -1.232 -1.240 0.793
C 0.157 -0.680 0.656
C 0.772 -0.342 -0.670
C -0.011 -0.536 -1.941
C 2.254 -0.583 -0.817
C 0.379 0.781 0.279
C -0.747 1.624 -0.006
C -1.703 2.325 -0.236
C -1.525 1.790 3.459
O -0.550 1.223 3.420
H -1.244 -2.304 0.560
H -1.937 -0.739 0.135
H -1.593 -1.116 1.815
H 1.197 1.282 0.778
H 0.858 -1.042 1.397
H 0.391 0.103 -2.729
H -1.063 -0.290 -1.823
H 0.066 -1.572 -2.276
H 2.774 -0.416 0.126
H 2.685 0.084 -1.565
H 2.446 -1.611 -1.129
H -2.535 2.952 -0.439

Bond lengths, start to saddle to product (Å; atoms in order): C2-H14 1.09, 1.64, 2.22; C8-C9 1.32, 1.33, 3.74; C2-C6 2.45, 2.00, 1.53; C6-H14 2.68, 1.21, 1.08


O=C(CO)C(O)Oc1ccccc1 → O=CC(=O)CO.Oc1ccccc1

23
reactant, positions in Å
O -2.509 -3.408 0.098
C -1.161 -3.077 -0.079
C -0.773 -1.908 0.786
O -1.563 -1.400 1.551
C 0.633 -1.338 0.623
O 1.497 -2.413 0.489
O 0.681 -0.578 -0.569
C 0.534 0.790 -0.480
C -0.170 1.426 0.537
C -0.252 2.817 0.529
C 0.339 3.560 -0.483
C 1.018 2.905 -1.508
C 1.120 1.522 -1.508
H -2.854 -2.797 0.761
H -0.952 -2.812 -1.119
H -0.511 -3.917 0.176
H 0.874 -0.700 1.478
H 2.385 -2.071 0.362
H -0.669 0.857 1.308
H -0.796 3.315 1.319
H 0.265 4.638 -0.482
H 1.476 3.471 -2.306
H 1.648 0.995 -2.289

23
transition state, 187 kJ/mol above the reactant
O -2.288 -3.896 0.479
C -1.038 -3.337 0.192
C -0.776 -2.124 1.039
O -1.561 -1.742 1.877
C 0.532 -1.383 0.815
O 1.525 -2.009 0.259
O 0.217 -0.500 -0.605
C 0.360 0.879 -0.589
C -0.493 1.636 0.202
C -0.349 3.019 0.204
C 0.625 3.627 -0.580
C 1.467 2.849 -1.368
C 1.341 1.464 -1.374
H -2.664 -3.372 1.198
H -0.975 -3.037 -0.858
H -0.229 -4.051 0.365
H 0.702 -0.593 1.555
H 1.179 -1.181 -0.689
H -1.250 1.147 0.799
H -1.004 3.620 0.817
H 0.728 4.702 -0.578
H 2.225 3.316 -1.979
H 1.986 0.846 -1.981

23
product, +27 kJ/mol relative to the reactant
O -2.202 -3.527 0.757
C -0.826 -3.324 0.608
C -0.387 -2.058 1.287
O -1.162 -1.343 1.882
C 1.084 -1.687 1.234
O 1.924 -2.447 0.824
O 0.093 -0.538 -1.109
C 0.193 0.823 -0.958
C -0.702 1.435 -0.089
C -0.625 2.808 0.104
C 0.333 3.567 -0.561
C 1.218 2.943 -1.430
C 1.152 1.568 -1.632
H -2.536 -2.780 1.269
H -0.552 -3.249 -0.449
H -0.255 -4.154 1.030
H 1.310 -0.681 1.620
H 0.764 -0.829 -1.732
H -1.436 0.834 0.428
H -1.319 3.285 0.781
H 0.388 4.634 -0.402
H 1.965 3.520 -1.955
H 1.845 1.079 -2.306

Bond lengths, start to saddle to product (Å; atoms in order): C5-O7 1.42, 1.70, 2.79; O6-H18 0.96, 1.30, 3.24; O7-H18 2.45, 1.18, 0.96


C[SiH2]C(N)=S → C[SiH2]C(=N)S ([1,3] hydrogen shift)

12
reactant, positions in Å
C -0.005 1.356 1.330
Si 0.753 -0.014 0.339
C -0.375 -0.461 -1.113
N -0.681 -1.751 -1.318
S -0.918 0.758 -2.080
H -0.184 2.211 0.681
H 0.652 1.661 2.144
H -0.959 1.043 1.753
H 2.062 0.361 -0.224
H 0.927 -1.244 1.153
H -1.263 -2.003 -2.102
H -0.341 -2.471 -0.708

12
transition state, 163 kJ/mol above the reactant
C 0.015 1.324 1.345
Si 0.807 -0.071 0.412
C -0.318 -0.597 -1.008
N -0.692 -1.808 -1.324
S -1.050 0.463 -2.140
H -0.160 2.167 0.677
H 0.654 1.655 2.163
H -0.943 1.015 1.760
H 2.097 0.324 -0.180
H 1.006 -1.266 1.260
H -1.377 -1.154 -2.338
H -0.376 -2.602 -0.771

12
product, +54 kJ/mol relative to the reactant
C -0.014 1.295 1.300
Si 0.804 -0.112 0.403
C -0.319 -0.804 -0.957
N -0.601 -2.040 -1.123
S -0.996 0.390 -2.067
H -0.194 2.130 0.623
H 0.614 1.649 2.117
H -0.973 0.985 1.715
H 2.067 0.331 -0.221
H 1.068 -1.262 1.292
H -1.646 -0.508 -2.821
H -0.143 -2.605 -0.407

Changing bonds at start, saddle and product (Å; atoms numbered as listed): N4-H11 1.01, 1.39, 2.52; S5-H11 2.78, 1.66, 1.34